Calculated reaction energies (gas phase, no zero-point energy; products apart; closed-shell steps only; ±0.5 kcal/mol)

reactant: C=C(N)NCCl
product: C=NC(=C)N.Cl
reaction energy: 18.9 kcal/mol

reactant: C=C(N)NCCl
product: C=C([NH3+])[N-]CCl
reaction energy: 38.6 kcal/mol

reactant: C=C(N)NCCl
product: C/C(N)=N/CCl
reaction energy: -10.5 kcal/mol

reactant: C=C(N)NCCl
product: CC(=N)NCCl
reaction energy: -10.0 kcal/mol

---

reactant: C=C(CC)CBC
product: CCC1(C)CB1C
reaction energy: 11.1 kcal/mol

reactant: C=C(CC)CBC
product: C=C1CCB(C)C1.[H][H]
reaction energy: 11.0 kcal/mol

reactant: C=C(CC)CBC
product: CCC1(C)CBC1
reaction energy: 8.2 kcal/mol

reactant: C=C(CC)CBC
product: CCC1CBCC1
reaction energy: -12.2 kcal/mol

---

reactant: C=C(CC)C(=C)/C(N)=C/C
product: C=C1CCC/C1=C(/N)CC
reaction energy: -16.5 kcal/mol

reactant: C=C(CC)C(=C)/C(N)=C/C
product: C=C(CC)[C@H]1C[C@H](C)C1=N
reaction energy: 3.4 kcal/mol